Computed reactions, easiest found (electronic energies, gas phase; reactants and products apart; closed-shell steps only)

CCC1=CC(=O)OC1=O.CCO
→ CCOC(=O)/C=C(/CC)C(=O)O: ΔE -48 ± 2 kJ/mol   barrier 135 ± 2 kJ/mol
→ CCOC1(CC)CC(=O)OC1=O: ΔE -48 ± 2 kJ/mol   barrier 190 ± 2 kJ/mol  (addition)
→ CC[C@@]1([C@H](C)O)CC(=O)OC1=O: ΔE -93 ± 2 kJ/mol   barrier 312 ± 2 kJ/mol  (addition)


C=N[C@@H](C(C)=N)[C@@H]1CN1N
→ CC(=N)[C@@H]1NCNN2C[C@@H]12: ΔE -31 ± 3 kJ/mol   barrier 201 ± 3 kJ/mol
→ C=NC(C(C)=N)/C(C)=N\N: ΔE -96 ± 3 kJ/mol   barrier 245 ± 3 kJ/mol
→ C=NC(C(=C)NN)C(C)=N: ΔE -44 ± 3 kJ/mol   barrier 270 ± 3 kJ/mol
→ C=NC(C(C)=N)[C-]1CN1[NH3+]: ΔE 271 ± 3 kJ/mol   barrier 277 ± 3 kJ/mol  ([1,3] hydrogen shift)
→ C=N[C@@H](C(C)=N)[C@@H]1[CH-]N1[NH3+]: ΔE 246 ± 3 kJ/mol   barrier 282 ± 3 kJ/mol  ([1,3] hydrogen shift)


C[C@@H]1CC(C)(C)[C@](C)(N)O1
→ CC(=N)C(C)(C)CC(C)O: ΔE 41 ± 3 kJ/mol   barrier 229 ± 3 kJ/mol
→ C=C(N)C(C)(C)CC(C)O: ΔE 75 ± 3 kJ/mol   barrier 239 ± 3 kJ/mol
→ CC(=O)C(C)(C)CC(C)N: ΔE 25 ± 3 kJ/mol   barrier 312 ± 3 kJ/mol
→ C/C=C/C(C)(C)C(C)(N)O: ΔE 51 ± 3 kJ/mol   barrier 373 ± 3 kJ/mol


C#CC(C)=O.CCO/C=N/O
→ C=C(C(C)=O)C(N=O)OCC: ΔE -88 ± 3 kJ/mol   barrier 139 ± 3 kJ/mol  (addition)
→ CCOC(/C=C/C(C)=O)N=O: ΔE -92 ± 3 kJ/mol   barrier 145 ± 3 kJ/mol  (addition)
→ C#CC(=C)OC(NO)OCC: ΔE 23 ± 3 kJ/mol   barrier 152 ± 3 kJ/mol  (addition)
→ C#CC(C)(O)O/N=C/OCC: ΔE -49 ± 3 kJ/mol   barrier 153 ± 3 kJ/mol  (addition)
→ C#C[C@@](C)(O)[C@H](N=O)OCC: ΔE 38 ± 3 kJ/mol   barrier 153 ± 3 kJ/mol  (addition)


CO[C@@H](C)[C@]1(C(=S)Br)CP1N
→ C/C=C(/CP(N)OC)C(=S)Br: ΔE -72 ± 3 kJ/mol   barrier 78 ± 3 kJ/mol
→ COC(C)C(=C=S)CP(N)Br: ΔE -63 ± 3 kJ/mol   barrier 154 ± 9 kJ/mol
→ COC(C)/C(CP=N)=C(\S)Br: ΔE 49 ± 3 kJ/mol   barrier 197 ± 3 kJ/mol


CS(=O)(=O)C1=CC(=O)OC1=O.O=CO
→ CS(=O)(=O)C1=CC(=O)OC1(O)OC=O: ΔE -16 ± 4 kJ/mol   barrier 58 ± 4 kJ/mol  (addition)
→ CS1(=O)=C2C(=O)OC(=O)C2OC(O)O1: ΔE 118 ± 4 kJ/mol   barrier 126 ± 4 kJ/mol  ([4+2] cycloaddition)
→ CS(=O)(O)=C1C(=O)OC(=O)C1OC=O: ΔE 44 ± 4 kJ/mol   barrier 128 ± 4 kJ/mol  (addition)
→ CS(=O)(O)=C1C(=O)OC(=O)C1C(=O)O: ΔE -5 ± 4 kJ/mol   barrier 216 ± 4 kJ/mol  (addition)
→ CS(=O)(OC(=O)O)=C1CC(=O)OC1=O: ΔE 10 ± 4 kJ/mol   barrier 232 ± 4 kJ/mol  (addition)


CC1=NN(C)C(C)C1=O
→ CC1=C([O-])C(C)N=[N+]1C: ΔE 55 ± 3 kJ/mol   barrier 187 ± 3 kJ/mol
→ Cc1nn(C)c(C)c1O: ΔE -36 ± 3 kJ/mol   barrier 253 ± 3 kJ/mol
→ C=[N+]1NC(C)=C([O-])C1C: ΔE 231 ± 3 kJ/mol   barrier 302 ± 3 kJ/mol  ([1,3] hydrogen shift)
→ C=C1NN(C)C(C)C1=O: ΔE 78 ± 3 kJ/mol   barrier 341 ± 3 kJ/mol  ([1,3] hydrogen shift)


C1=C[C@@H]2N[C@@H]2S1.FN(Br)C1=CC1
→ F[S+]1[CH-]C(C2C/C2=N/Br)C2NC21: ΔE -261 ± 4 kJ/mol   barrier 62 ± 4 kJ/mol
→ Br/N=C1/C[C@@H]1[C@@H]1[C]S[C@H]2N[C@@H]12.F: ΔE -162 ± 4 kJ/mol   barrier 96 ± 4 kJ/mol


C1=CCC=C1.COCC1=CC(=O)OC1=O
→ COC[C@@]12C(=O)OC(=O)[C@@H]1[C@@H]1C=C[C@H]2C1: ΔE -123 ± 3 kJ/mol   barrier 50 ± 3 kJ/mol  ([4+2] cycloaddition)
→ COCC1(C2C=CC=C2)CC(=O)OC1=O: ΔE -96 ± 3 kJ/mol   barrier 126 ± 3 kJ/mol  (addition)
→ COCC1=CC(=O)OC1OC1C=CC=C1: ΔE 37 ± 3 kJ/mol   barrier 229 ± 3 kJ/mol  (addition)
→ COCC1=C2OC(=O)[C@@H]1[C@@H]1C=CC[C@@H]1O2: ΔE 208 ± 3 kJ/mol   barrier 259 ± 3 kJ/mol  ([4+2] cycloaddition)
→ COC[C@@H]1C(=O)OC(=O)[C@H]1[C@@H]1C=C=CC1: ΔE 180 ± 9 kJ/mol   barrier 352 ± 3 kJ/mol  (addition)


CC1(C)SCCOC1N
→ CC(C)(C=N)SCCO: ΔE 63 ± 3 kJ/mol   barrier 245 ± 3 kJ/mol
→ CC(C)C(N)OCC=S: ΔE 98 ± 3 kJ/mol   barrier 329 ± 9 kJ/mol
→ C=CSC(C)(C)C(N)O: ΔE 59 ± 3 kJ/mol   barrier 365 ± 3 kJ/mol
→ CC(C)SCCOC=N: ΔE 48 ± 3 kJ/mol   barrier 417 ± 3 kJ/mol


C/N=C(/C)OC.N=CC#CN=S
→ CO/C(C)=[N+](\C)C(=C=N[S-])C=N: ΔE -177 ± 9 kJ/mol   barrier -6 ± 9 kJ/mol  (addition)


F.N#Cc1ccc(C2=CC(=O)OC2=O)cc1
→ N#Cc1ccc(/C(=C/C(=O)F)C(=O)O)cc1: ΔE -5 ± 5 kJ/mol   barrier 165 ± 5 kJ/mol
→ N#Cc1ccc(C2(F)CC(=O)OC2=O)cc1: ΔE -9 ± 5 kJ/mol   barrier 225 ± 5 kJ/mol  (addition)
→ N#CC1=CC=C(C2=CC(=O)OC2=O)CC1F: ΔE 75 ± 5 kJ/mol   barrier 276 ± 5 kJ/mol  (addition)